Loss of formaldehyde, calculated (electronic energies, gas phase; products apart; closed-shell steps only; ±0.6 kcal/mol)

(barrier, reaction energy; kcal/mol)
- CC/C(=C\C(C)N)CO → C=O.CC/C=C\C(C)N: 88.9, 20.1
- C/C=C/C(=C\CC)CO → C/C=C/C=C\CC.C=O: 89.2, 19.7
- C=C1PCN(C)C1CCO → C=C1PCN(C)C1C.C=O: 92.0, 16.6
- C=NC(Br)(C#N)OC → C=NC(Br)=C=N.C=O: 67.5, 32.8
- COC(=S)C(C)(F)OC → C=O.COC(C)(F)C=S: 75.8, 25.1